Lowest calculated barriers found (electronic energies, gas phase; products apart; closed-shell steps only; machine-learned potential)

Reactant: CNO[C@](C)(OC)[C@@H](C)N
Product: C=N.CO[C@@](C)(O)[C@@H](C)N
Reaction energy: -87 ± 3 kJ/mol
Barrier: 246 ± 3 kJ/mol

Reactant: CNO[C@](C)(OC)[C@@H](C)N
Product: COC(C)(C(C)N)[NH+](C)[O-]
Reaction energy: 51 ± 3 kJ/mol
Barrier: 270 ± 9 kJ/mol

* * *

Reactant: C=C1NC1=C=CF
Product: C=[C-][NH+]=C=C=CF
Reaction energy: 127 ± 2 kJ/mol
Barrier: 193 ± 2 kJ/mol

Reactant: C=C1NC1=C=CF
Product: C=CN=C=C=CF
Reaction energy: -110 ± 2 kJ/mol
Barrier: 274 ± 2 kJ/mol

Reactant: C=C1NC1=C=CF
Product: C=C=NC=C=CF
Reaction energy: -85 ± 2 kJ/mol
Barrier: 276 ± 2 kJ/mol

Reactant: C=C1NC1=C=CF
Product: C#CC1=C(CF)N1
Reaction energy: 72 ± 2 kJ/mol
Barrier: 321 ± 2 kJ/mol

* * *

Reactant: C=C/C=C(\N)Cl
Product: C/C=C\C(=N)Cl
Reaction energy: -19 ± 2 kJ/mol
Barrier: 118 ± 2 kJ/mol

Reactant: C=C/C=C(\N)Cl
Product: C=CC=C=N.Cl
Reaction energy: 97 ± 2 kJ/mol
Barrier: 191 ± 2 kJ/mol

Reactant: C=C/C=C(\N)Cl
Product: ClC1C=CCN1
Reaction energy: -34 ± 2 kJ/mol
Barrier: 307 ± 2 kJ/mol